Computed reactions, easiest found (gas phase, electronic energies; relative to separate molecules; products apart, ions in contact; closed-shell steps only)

reaction, reaction energy, barrier (kcal/mol)
C=NC#COC.CC1C(=N)N1O -> C=CC(=N)[N-]O.C=[N+]=C=COC | 5.4 ± 2.2 | 50.5 ± 2.2
C#C[C@@H](C)[C@H](C)[C@H](C)CC -> C=C=CC.C=CC(C)CC | 21.9 ± 0.4 | 63.7 ± 0.4
C#C[C@@H](C)[C@H](C)[C@H](C)CC -> C#C.C/C=C(\C)C(C)CC | 24.0 ± 0.4 | 104.2 ± 0.5
C=C(O)C(O)Br.OC#CNO -> O=C=C(C[C@@H](O)[C@@H](O)Br)NO | -57.7 ± 0.8 | 18.1 ± 0.8
C=C(O)C(O)Br.OC#CNO -> ON=C=C(O)C[C@@H](O)[C@H](O)Br | -48.0 ± 0.8 | 20.6 ± 0.8
C=C(O)C(O)Br.OC#CNO -> C[C@@](O)(C(O)=C=NO)[C@H](O)Br | -48.8 ± 0.8 | 22.1 ± 0.8
C=C(O)C(O)Br.OC#CNO -> CC(=O)C(O)Br.[O-][NH2+]C#CO | 18.1 ± 0.8 | 24.9 ± 0.8
C=C(O)C(O)Br.OC#CNO -> C=C(O)C(Br)O/C(O)=C/NO | -50.3 ± 0.8 | 41.4 ± 0.8
CCC1CC=C(C)[SiH2]1 -> C=C[C@@]1(C)[SiH2][C@H]1CC | 35.1 ± 0.6 | 69.3 ± 2.1
CCC1CC=C(C)[SiH2]1 -> C=CC(C)[SiH2]/C=C/C | 16.8 ± 0.6 | 83.3 ± 0.6
CCC1CC=C(C)[SiH2]1 -> C=C=CCC([SiH3])CC | 39.0 ± 0.6 | 98.8 ± 2.1
C=N[C@@H](C)[C@@H](C)P(C)O -> C[C@@H]1NCOP(C)[C@@H]1C | -8.2 ± 0.6 | 39.0 ± 0.7
C=N[C@@H](C)[C@@H](C)P(C)O -> C/C=N/C.C=CP(C)O | 23.2 ± 0.6 | 58.9 ± 0.6
C=N[C@@H](C)[C@@H](C)P(C)O -> C=NC(C)/C(C)=P/C.O | 33.7 ± 0.6 | 67.7 ± 0.6
C=N[C@@H](C)[C@@H](C)P(C)O -> C=NC(C)CC.CP=O | 21.6 ± 0.6 | 73.8 ± 0.6
C=N[C@@H](C)[C@@H](C)P(C)O -> [CH]N[C@@H](C)[C@@H](C)P(C)O | 31.8 ± 0.6 | 86.8 ± 0.6
C[SiH2]C(=S)Cl.FC1=C2OC2=CO1 -> C[SiH2][C@@]1(Cl)S[C@@H]2O[C@@]1(F)C1=C2O1 | -41.0 ± 0.9 | -3.0 ± 0.9